Calculated reaction energies (gas phase, electronic energies; reactants and products apart; closed-shell steps only)

{
 "reactant": "C/C=C(/C)C[SiH2]C",
 "reactions_ev": [
  {
   "product": "CC[C@]1(C)C[Si@H]1C",
   "reaction_energy": 0.55,
   "error": 0.02
  },
  {
   "product": "CC[C@]1(C)C[Si@@H]1C",
   "reaction_energy": 0.55,
   "error": 0.02
  },
  {
   "product": "C=C(C)CC.C=[SiH2]",
   "reaction_energy": 2.35,
   "error": 0.02
  },
  {
   "product": "C=CC(=C)C.C[SiH3]",
   "reaction_energy": 1.31,
   "error": 0.02
  },
  {
   "product": "C[SiH2][C@]1(C)C[C@@H]1C",
   "reaction_energy": 0.4,
   "error": 0.02
  },
  {
   "product": "C[C@H]1C[SiH2]C[C@H]1C",
   "reaction_energy": -0.4,
   "error": 0.02
  }
 ]
}

---

{
 "reactant": "CC#CC=[N+]=[N-].Oc1ccccc1",
 "reactions_ev": [
  {
   "product": "CC#C[C@H]1N=N[C@@H]2C=CC=C[C@]12O",
   "reaction_energy": -0.02,
   "error": 0.04,
   "type": "[3+2] cycloaddition"
  }
 ]
}

---

{
 "reactant": "CC1CC([SiH3])=N1",
 "reactions_ev": [
  {
   "product": "C=C([SiH3])/N=C/C",
   "reaction_energy": -0.33,
   "error": 0.02,
   "type": "ring opening"
  },
  {
   "product": "[C-]#[N+]C(C)C[SiH3]",
   "reaction_energy": -0.36,
   "error": 0.02
  },
  {
   "product": "CC1CC(=[SiH2])N1",
   "reaction_energy": 0.86,
   "error": 0.02,
   "type": "[1,3] hydrogen shift"
  },
  {
   "product": "C=CC.N#C[SiH3]",
   "reaction_energy": -0.41,
   "error": 0.02,
   "type": "retro-[2+2] cycloaddition"
  }
 ]
}